Computed barriers and reaction energies (electronic energies, gas phase; relative to the pair in contact; products in contact)

C=[CH:1][N+:2](=O)[O-].[O-][N+]([O-])=[CH2:3]>>C=[CH:1][CH2:3][N+](=O)[O-].O=[N:2][O-]
broken C1–N2; formed C1–C3
energy change -21.0 ± 0.6 kcal/mol, activation energy 19.9 ± 0.7 kcal/mol

C=C[N+:1](=O)[O-:2].[O-][N+]([O-])=[CH2:3]>>C=C[N:1]=O.O=[N+]([O-])[CH2:3][O-:2]
broken N1–O2; formed O2–C3
energy change -5.7 ± 0.6 kcal/mol, activation energy 24.6 ± 2.1 kcal/mol

C=[CH:1][N+:2](=O)[O-].C=[N+]([O-])[O-:3]>>C=[N+]([O-])[O:3][CH:1]=C.O=[N:2][O-]
broken C1–N2; formed C1–O3
energy change 8.8 ± 0.6 kcal/mol, activation energy 43.6 ± 0.6 kcal/mol

CC(=O)[CH2:3][SiH2:1][OH:4].[Cl-:2]>>C/C([O-])=[CH:3]/[SiH2:1][Cl:2].[OH2:4]
broken Si1–O4, C3–H5; formed Si1–Cl2, H5–O4
energy change 23.5 ± 0.5 kcal/mol, activation energy 44.5 ± 0.5 kcal/mol